Lowest calculated barriers found (electronic energies, gas phase; products apart; from a machine-learned potential)

From C=CN(CC)CNC

| product | barrier (eV) | reaction energy (eV) |
|---|---|---|
| C/C=N/CC.C=NC | 1.90 ± 0.02 | 0.47 ± 0.02 |
| C=CNCC.C=NC | 2.77 ± 0.02 | 0.67 ± 0.02 |
| C=CN(C)CC.C=N | 3.26 ± 0.02 | 0.75 ± 0.02 |
| C=C.C=CNCNC | 3.36 ± 0.02 | 0.93 ± 0.02 |
| CCN1CCN(C)C1 | 3.54 ± 0.09 | -0.30 ± 0.02 |


From C#C/C(=C/C)OF

| product | barrier (eV) | reaction energy (eV) |
|---|---|---|
| C#CC(=O)C=C.F | 0.62 ± 0.09 | -3.19 ± 0.02 |
| C#CC(=O)C(C)F | 0.63 ± 0.09 | -3.67 ± 0.02 |